Calculated relative energies of isomers, kJ/mol (electronic energies, gas phase; best shapes found)

isomer,energy
N#CC=C1CNCNC1,0
C=NC/C(=C\C#N)CN,46 ± 3
C=NC/C(=C/C#N)CN,47 ± 3
N=C=CC1=CNCNC1,92 ± 3

isomer,energy
CC#C/C(C)=C/OC,0
C=C(C#CC)COC,20 ± 1
C=C=C=C(C)COC,61 ± 1

isomer,energy
S=C1CNCCO1,0
SC1=CNCCO1,17 ± 2
C=N/C=C(/S)OC,98 ± 2
OCCNC=C=S,99 ± 2

isomer,energy
CC1=CCPO1,0
CC(=O)/C=C\P,72 ± 2
C/C(O)=C/C=P,88 ± 2
C=C(O)/C=C\P,123 ± 2
CC(O)=C=CP,181 ± 2

isomer,energy
C=C/C=C\CCNC(C)=O,0
CC(=O)NC/C=C/C1CC1,42 ± 3
C=CC(OC(C)=N)C(=C)C,75 ± 3
C=CCC(C=C)OC(C)=N,84 ± 3
C=CC(OC(C)=N)C1CC1,107 ± 3

isomer,energy
FC(F)(F)C1CP1,0
FC(F)(F)CC=P,12 ± 2
FC(F)(F)/C=C\P,32 ± 2
F[PH2]=CC=C(F)F,90 ± 2
FC(F)=CC(F)P,103 ± 2

isomer,energy
C#CCC1=NN=CNC1,0
C#C/C=C1/CNCN=N1,67 ± 3
C#CCC12CN1CN=N2,83 ± 3

isomer,energy
OC1=C(BS)C(F)CC1,0
C/C(F)=C1/BSCC1O,16 ± 3
CC(=O)/C(BS)=C(\C)F,30 ± 3
C/C(F)=C\C(=O)CBS,40 ± 3
C=C(F)/C(BS)=C(\C)O,57 ± 3
CC1(F)CC(O)=C1BS,68 ± 3
C/C(F)=C1/BSC1(C)O,72 ± 3
C=C(O)/C(BS)=C(\C)F,73 ± 3
C[C@H](F)[C@@]1(BS)CC1=O,136 ± 3

isomer,energy
C/C=N\C(=O)S,0
C/C=N\C(O)=S,13 ± 2
CCN1SC1=O,103 ± 2

isomer,energy
CC(N)(F)N1CC1,0
CC1(N)CN1CF,39 ± 2
CC(=N)CCNF,146 ± 2
CC1(N)CCN1F,156 ± 2